Computed reactions and barriers (gas phase, no zero-point energy; reactants and products apart; closed-shell steps only)

reactant: C(#[CH:1])[CH2:2]C1CN1.C[C:3](C(O)P)=[O:4]
product: C[C@:3]([C@H](O)P)([CH:1]=C=[CH:2][C@H]1CN1)[OH:4]
bonds: broken C2-H5; formed C1-C3, H5-O4
barrier: 32 ± 1 kcal/mol
reaction energy: -11 ± 1 kcal/mol

reactant: C1NC1C[C:2]#[CH:1].OC(P)C([CH3:3])=[O:4]
product: O[C@H](P)C(=[CH2:3])[O:4]/[CH:1]=[CH:2]/C[C@H]1CN1
bonds: broken C3-H5; formed C1-O4, C2-H5
barrier: 45 ± 1 kcal/mol
reaction energy: -13 ± 1 kcal/mol

reactant: C1NC1C[C:2]#[CH:1].CC(=O)C(O)[PH2:3]
product: CC(=O)[C@@H](O)[PH:3][C:2](C[C@H]1CN1)=[CH2:1]
bonds: broken P3-H4; formed C1-H4, C2-P3
barrier: 47 ± 2 kcal/mol
reaction energy: -39 ± 1 kcal/mol

* * *

reactant: CC=[C:1]=C[CH:2](CNC)[F:3]
product: C/C=[C:1](/C=[CH:2]/CNC)[F:3]
bonds: broken C2-F3; formed C1-F3
barrier: 59 ± 1 kcal/mol
reaction energy: -16 ± 1 kcal/mol

reactant: CNC[CH:2](C=C=[CH:1]C)[F:3]
product: CNC/[CH:2]=C/C#[C:1]C.[FH:3]
bonds: broken C1-H4, C2-F3; formed F3-H4
barrier: 68 ± 1 kcal/mol
reaction energy: 10 ± 1 kcal/mol

* * *

reactant: FC1(F)N[C:3]1=[CH2:2].NCN[SH:1]
product: NCN[S:1][C:3]1([CH3:2])NC1(F)F
bonds: broken S1-H4; formed S1-C3, H4-C2
barrier: 32 ± 1 kcal/mol
reaction energy: -38 ± 1 kcal/mol

reactant: C=[C:2]1C(F)(F)[NH:3]1.NCN[SH:1]
product: C=[C:2](C(F)(F)[NH2:3])[S:1]NCN
bonds: broken S1-H4, C2-N3; formed S1-C2, H4-N3
barrier: 43 ± 1 kcal/mol
reaction energy: -56 ± 1 kcal/mol

* * *

reactant: N=C=[C:1]=COCC[NH2:2]
product: N=[C-][C:1]1=COCC[NH2+:2]1
bonds: formed C1-N2
barrier: 49 ± 1 kcal/mol
reaction energy: 38 ± 1 kcal/mol

reactant: N=[C:1]=C=[CH:2][O:3][CH2:4]CN
product: N=[CH:1]C#[CH:2].NC[CH:4]=[O:3]
bonds: broken C2-O3, C4-H5; formed C1-H5
barrier: 52 ± 1 kcal/mol
reaction energy: 8 ± 1 kcal/mol

reactant: N=C=[C:1]=C[O:2][CH2:3]CN
product: N=C=[C:1](C=[O:2])[CH2:3]CN
bonds: broken O2-C3; formed C1-C3
barrier: 55 ± 1 kcal/mol
reaction energy: -32 ± 1 kcal/mol

reactant: N=C=C=CO[CH2:1][CH2:2][NH2:3]
product: N=C=C=CO[CH3:1].[CH2:2]=[NH:3]
bonds: broken C1-C2, N3-H4; formed C1-H4
barrier: 114 ± 1 kcal/mol
reaction energy: 23 ± 1 kcal/mol

* * *

reactant: BCC1=C(C)[CH2:1][C:2](=O)[CH:3]1C
product: BC/C(C(C)=[CH2:1])=[C:3](\C)[CH:2]=O
bonds: broken C1-C2, C3-H4; formed C2-H4
barrier: 65 ± 1 kcal/mol
reaction energy: 24 ± 1 kcal/mol

reactant: BC[C:1]1=C(C)[CH2:2]C(=O)C1C
product: BC[C@H:1]1C(C)=[CH:2]C(=O)[C@@H]1C
bonds: broken C2-H3; formed C1-H3
barrier: 73 ± 1 kcal/mol
reaction energy: 0 ± 1 kcal/mol

reactant: BCC1=C(C)CC(=[O:1])[CH:2]1C
product: BCC1=C(C)CC([OH:1])=[C:2]1C
bonds: broken C2-H3; formed O1-H3
barrier: 80 ± 1 kcal/mol
reaction energy: 9 ± 1 kcal/mol

reactant: BCC1=C(C)C[C:1](=O)[CH:2]1[CH3:3]
product: BC/C(=C(\C)C[CH:1]=O)[CH:2]=[CH2:3]
bonds: broken C1-C2, C3-H4; formed C1-H4
barrier: 87 ± 1 kcal/mol
reaction energy: 28 ± 1 kcal/mol

* * *

reactant: CC(C)([NH:1]N)[C:2](=S)[Br:3]
product: CC1(C)[N:1](N)[C:2]1=S.[BrH:3]
bonds: broken N1-H4, C2-Br3; formed N1-C2, Br3-H4
barrier: 38 ± 1 kcal/mol
reaction energy: 28 ± 1 kcal/mol

reactant: C[C:1](C)(C(Br)=[S:4])[NH:2][NH2:3]
product: C[C:1](C)=C(Br)[SH:4].[NH:2]=[NH:3]
bonds: broken C1-N2, N3-H5; formed S4-H5
barrier: 38 ± 1 kcal/mol
reaction energy: 24 ± 1 kcal/mol

reactant: C[C:1](C(=S)Br)([CH3:2])[NH:3]N
product: C[C:1](C(=S)Br)=[CH2:2].N[NH2:3]
bonds: broken C1-N3, C2-H4; formed N3-H4
barrier: 76 ± 1 kcal/mol
reaction energy: 21 ± 1 kcal/mol

* * *

reactant: NCC(N)C([NH2:1])=[O:2]
product: NCC(N)C(=[NH:1])[OH:2]
bonds: broken N1-H3; formed O2-H3
barrier: 50 ± 1 kcal/mol
reaction energy: 15 ± 1 kcal/mol

reactant: NC([CH:3](N)[CH2:2][NH2:1])=[O:4]
product: N/C(=[CH:3]\N)[OH:4].[NH:1]=[CH2:2]
bonds: broken N1-H5, C2-C3; formed O4-H5
barrier: 56 ± 1 kcal/mol
reaction energy: 50 ± 1 kcal/mol

reactant: NC([CH:2](N)C[NH2:1])=[O:3]
product: N/C(=[C:2](\N)C[NH2:1])[OH:3]
bonds: broken N1-H4, C2-H5; formed N1-H5, O3-H4
barrier: 56 ± 1 kcal/mol
reaction energy: 22 ± 1 kcal/mol

reactant: NC[CH:1](N)C(=O)[NH2:2]
product: NC/[C:1](N)=C(/[O-])[NH3+:2]
bonds: broken C1-H3; formed N2-H3
barrier: 83 ± 1 kcal/mol
reaction energy: 45 ± 1 kcal/mol

reactant: NC[CH:1](N)[C:2](=O)[NH2:3]
product: NC[CH2:1]N.O=[C:2]=[NH:3]
bonds: broken C1-C2, N3-H4; formed C1-H4
barrier: 89 ± 1 kcal/mol
reaction energy: 22 ± 1 kcal/mol

* * *

reactant: CC1=C=[C:1]2[O:2][CH2:3][N:4]2OP1
product: CC(=C=[C:1]=[O:2])PO[N:4]=[CH2:3]
bonds: broken C1-N4, O2-C3
barrier: 25 ± 1 kcal/mol
reaction energy: -33 ± 1 kcal/mol